Calculated reactions, lowest barriers found (gas phase, electronic energies; products apart, ions in contact; closed-shell steps only; machine-learned potential)

CC1=CNNC(C)=C1F
- CC(=N)/C(F)=C(/C)C=N: activation energy 22.4 ± 0.6 kcal/mol, ΔE -16.4 ± 0.6 kcal/mol  (ring opening)
- CC1=C[N-][NH+]=C(C)C1F: activation energy 41.8 ± 0.6 kcal/mol, ΔE -7.5 ± 0.7 kcal/mol  (hydrogen shift)
- CC1=C(F)C(C)C=[NH+][N-]1: activation energy 45.3 ± 0.6 kcal/mol, ΔE +4.7 ± 0.6 kcal/mol  (hydrogen shift)
- CC1=NNCC(C)=C1F: activation energy 45.7 ± 0.6 kcal/mol, ΔE -11.8 ± 0.6 kcal/mol  ([1,5] hydrogen shift)
- CC1=C(F)C(C)NN=C1: activation energy 46.2 ± 0.6 kcal/mol, ΔE -11.2 ± 0.6 kcal/mol  ([1,5] hydrogen shift)

CC(N)(CN)C(=C=CS)N=N
- CC(N)(C#CCS)CN.N#N: activation energy 9.9 ± 0.8 kcal/mol, ΔE -53.4 ± 0.8 kcal/mol  (loss of nitrogen)
- CC(N)(C#CC=[SH+])CN.[N-]=N: activation energy 36.8 ± 2.2 kcal/mol, ΔE +33.0 ± 2.1 kcal/mol  (dissociation)
- CC(N)(CN)/C(=C/C=S)N=N: activation energy 44.6 ± 0.8 kcal/mol, ΔE -16.9 ± 0.8 kcal/mol  ([1,3] hydrogen shift)

O=NC(=O)C1CO1
- O=[N+]1COC=C1[O-]: activation energy 43.8 ± 2.1 kcal/mol, ΔE -12.6 ± 2.1 kcal/mol  ([1,3] shift of a group)
- O=NC1=COCO1: activation energy 46.5 ± 2.1 kcal/mol, ΔE -10.1 ± 2.1 kcal/mol  ([1,3] shift of a group)
- O=C=NOCC=O: activation energy 47.9 ± 2.2 kcal/mol, ΔE -28.8 ± 2.1 kcal/mol
- O=[NH+]/C([O-])=C1\CO1: activation energy 53.3 ± 2.1 kcal/mol, ΔE +21.4 ± 2.1 kcal/mol  ([1,3] hydrogen shift)
- O=CCN=O.[C-]#[O+]: activation energy 54.5 ± 2.1 kcal/mol, ΔE -20.6 ± 2.1 kcal/mol  (loss of carbon monoxide)
- O=N/C(O)=C1/CO1: activation energy 78.1 ± 2.1 kcal/mol, ΔE +7.8 ± 2.1 kcal/mol  ([1,3] hydrogen shift)

CC1=NOC(C)SN1C
- C/N=C(\C)N=O.CC=S: activation energy 50.6 ± 0.7 kcal/mol, ΔE +37.0 ± 0.6 kcal/mol  (retro-[4+2] cycloaddition)
- C=C1NOC(C)SN1C: activation energy 60.5 ± 0.6 kcal/mol, ΔE +17.0 ± 0.7 kcal/mol  ([1,3] hydrogen shift)
- C=CSN(C)C(C)N=O: activation energy 64.4 ± 0.7 kcal/mol, ΔE +30.3 ± 0.6 kcal/mol
- C=CSN(C)/C(C)=N\O: activation energy 66.6 ± 0.6 kcal/mol, ΔE +12.9 ± 0.6 kcal/mol
- C/N=C(\C)NOC(C)=S: activation energy 71.7 ± 0.7 kcal/mol, ΔE -3.6 ± 0.7 kcal/mol